Loss of methane: 12 computed examples (gas phase, electronic energies; closed-shell steps only; machine-learned potential)

barrier in eV
CO/C(O)=C(\O)SC → C.COC(=O)C(O)=S: 2.31 ± 0.02
CC(C)/C(Cl)=C\O → C.C/C=C(\Cl)C=O: 2.81 ± 0.02
CSC1CC(C(C)=S)=C(O)S1 → C.CSC1CC(=C=S)C(=O)S1: 2.85 ± 0.03
CC/C(N)=C(\O)[SiH2]C → C.C=C(N)C(=O)[SiH2]C: 2.98 ± 0.03
C=CC(S)/C(=C/O)NC → C.C=CC(S)C(=N)C=O: 2.99 ± 0.09
CC/N=C(\C)C(C)S → C.CC/N=C1\SC1C: 3.25 ± 0.02
C=C1CC[C@@](C)(O)C[C@@H]1C → C.C=C1CCC(=O)CC1C: 3.80 ± 0.02
C[C@@H]1[C@H](S)CC[C@]1(C)O → C.C[C@H]1C(=O)CC[C@H]1S: 3.85 ± 0.03
C/C(F)=C(/Cl)C(C)O → C.C/C(F)=C(/Cl)C=O: 3.86 ± 0.03
CC(C)(O)C1CCCO1 → C.CC(=O)C1CCCO1: 4.03 ± 0.02
C=C(N)C1=C2CC2(C)CC1 → C.C=C(N)C1=CCC2=C1C2: 4.05 ± 0.03
CC/N=N/CC(C)O → C.CC/N=N/CC=O: 4.10 ± 0.02